Lowest calculated barriers found (gas phase, electronic energies; reactants and products apart; closed-shell steps only)

product, reaction energy, barrier (kcal/mol)

Start: C=CPC.CCN1C=C1
CCN1CC1C/C=P/C	-68.6 ± 0.6	12.9 ± 0.7
Start: CPC(C)(Cl)C(C)=O
CC(=O)C(C)(C)PCl	-14.2 ± 0.6	59.4 ± 0.6
C/P=C(/C)Cl.CC=O	26.8 ± 0.6	68.1 ± 0.6
C=C(O)C(C)(Cl)PC	13.0 ± 0.6	70.4 ± 0.6
CPC(C)(C)C(=O)Cl	-4.1 ± 0.6	71.4 ± 0.6
C[C@H]1OP(C)[C@@]1(C)Cl	-1.1 ± 0.6	83.7 ± 0.6
Start: CS[C@H]1C[C@@H]1/C=C/Cl
C=C(/C=C\CCl)SC	-8.2 ± 0.6	60.5 ± 2.1